Substituent effects on [R]c1ccccc1 with borane (addition), computed (electronic energies, gas phase; relative to separate molecules; lowest routes found; from a machine-learned potential, ±3 kJ/mol)

R = trimethylsilyl: B.C[Si](C)(C)c1ccccc1 → B[C@H]1C=C[C@H]([Si](C)(C)C)C=C1

| R | barrier (kJ/mol) | reaction energy (kJ/mol) |
|---|---|---|
| amino | 121 | +23 |
| isopropyl | 148 | +8 |
| trimethylsilyl | 154 | +8 |
| propargyl | 154 | +2 |
| 2-furyl | 155 | +22 |
| cyanomethyl | 160 | +4 |
| 4-pyridyl | 163 | +16 |